Calculated reactions, lowest barriers found (gas phase, no zero-point energy; reactants and products apart; closed-shell steps only)

Reactant: CNCC(=N)F.O=c1cnos1
Product: CNCC(N)(F)OC(C#N)=S=O
Barrier: 112 ± 4 kJ/mol
Reaction energy: -91 ± 4 kJ/mol

Reactant: CNCC(=N)F.O=c1cnos1
Product: CN/C=C(/F)NC1(O)C=NOS1
Barrier: 201 ± 4 kJ/mol
Reaction energy: 44 ± 4 kJ/mol

Reactant: CNCC(=N)F.O=c1cnos1
Product: CNC/C(F)=N/C1(O)C=NOS1
Barrier: 213 ± 4 kJ/mol
Reaction energy: 29 ± 4 kJ/mol

Reactant: CNCC(=N)F.O=c1cnos1
Product: CNC/C(F)=N\C1(O)C=NOS1
Barrier: 218 ± 4 kJ/mol
Reaction energy: 35 ± 4 kJ/mol

Reactant: O=C1CC(O)C1=S
Product: O=CCC(O)=C=S
Barrier: 149 ± 2 kJ/mol
Reaction energy: 21 ± 2 kJ/mol

Reactant: O=C1CC(O)C1=S
Product: C=C(O)C(=S)C=O
Barrier: 172 ± 2 kJ/mol
Reaction energy: -40 ± 2 kJ/mol

Reactant: O=C1CC(O)C1=S
Product: O=C1CC(O)=C1S
Barrier: 193 ± 2 kJ/mol
Reaction energy: -43 ± 2 kJ/mol

Reactant: O=C1CC(O)C1=S
Product: C=CO.O=C=C=S
Barrier: 197 ± 2 kJ/mol
Reaction energy: 182 ± 9 kJ/mol

Reactant: O=C1CC(O)C1=S
Product: O.O=C1C=CC1=S
Barrier: 253 ± 2 kJ/mol
Reaction energy: 39 ± 2 kJ/mol

Reactant: O=C1CC(O)C1=S
Product: CC(=O)C(=S)C=O
Barrier: 348 ± 2 kJ/mol
Reaction energy: -48 ± 2 kJ/mol

Reactant: C=CC=C.[N-]=[N+]=CS
Product: C=C[C@@H]1C[C@H](S)N=N1
Barrier: 57 ± 2 kJ/mol
Reaction energy: -139 ± 2 kJ/mol

Reactant: C=CC=C.[N-]=[N+]=CS
Product: C=C[C@@H]1C[C@@H](S)N=N1
Barrier: 59 ± 2 kJ/mol
Reaction energy: -142 ± 2 kJ/mol

Reactant: C=CC=C.[N-]=[N+]=CS
Product: C=C[C@@H]1CN=N[C@@H]1S
Barrier: 68 ± 3 kJ/mol
Reaction energy: -137 ± 2 kJ/mol

Reactant: C=CC=C.[N-]=[N+]=CS
Product: C=C[C@@H]1CN=N[C@H]1S
Barrier: 70 ± 2 kJ/mol
Reaction energy: -137 ± 2 kJ/mol

Reactant: C=CC=C.[N-]=[N+]=CS
Product: C=CC1CN1/N=C/S
Barrier: 121 ± 2 kJ/mol
Reaction energy: -28 ± 2 kJ/mol

Reactant: C=[N+]=[N-].N
Product: N#N.[CH2-][NH3+]
Barrier: 118 ± 1 kJ/mol
Reaction energy: 18 ± 1 kJ/mol

Reactant: C=[N+]=[N-].N
Product: N=NCN
Barrier: 198 ± 1 kJ/mol
Reaction energy: -42 ± 1 kJ/mol

Reactant: C=[N+]=[N-].N
Product: C[N+](=[N-])N
Barrier: 242 ± 1 kJ/mol
Reaction energy: 90 ± 1 kJ/mol

Reactant: C=[N+]=[N-].N
Product: C=NNN
Barrier: 245 ± 1 kJ/mol
Reaction energy: 29 ± 1 kJ/mol

Reactant: BC(=C)C1=CC1.C/C(C#N)=N\O
Product: BC1=C2CC2N=C(/C(C)=N/O)C1
Barrier: 110 ± 4 kJ/mol
Reaction energy: -139 ± 4 kJ/mol

Reactant: BC(=C)C1=CC1.C/C(C#N)=N\O
Product: BC(=C)C1(C(C)(C#N)N=O)CC1
Barrier: 123 ± 4 kJ/mol
Reaction energy: -117 ± 4 kJ/mol

Reactant: CC[C@@H](Br)[C@H](F)NO
Product: CCC(Br)/C=N/O.F
Barrier: 216 ± 2 kJ/mol
Reaction energy: 17 ± 2 kJ/mol

Reactant: CC[C@@H](Br)[C@H](F)NO
Product: CCC(Br)C(=N)F.O
Barrier: 278 ± 2 kJ/mol
Reaction energy: -123 ± 2 kJ/mol

Reactant: CC(N)(O)C(=O)OC=N
Product: C#N.CC(N)(O)C(=O)O
Barrier: 105 ± 3 kJ/mol
Reaction energy: 3 ± 3 kJ/mol

Reactant: CC(N)(O)C(=O)OC=N
Product: CC(=O)C(=O)OC=N.N
Barrier: 161 ± 3 kJ/mol
Reaction energy: 49 ± 3 kJ/mol

Reactant: CC(N)(O)C(=O)OC=N
Product: C[C@@]1(N)O[C@H](N)OC1=O
Barrier: 192 ± 3 kJ/mol
Reaction energy: -56 ± 3 kJ/mol

Reactant: CC(N)(O)C(=O)OC=N
Product: CC(=N)C(=O)OC=N.O
Barrier: 241 ± 3 kJ/mol
Reaction energy: 47 ± 3 kJ/mol

Reactant: CNC(N)/C(CN)=C(\C)Cl
Product: C[C@@H](Cl)[C@@]1(CN)[C@@H](N)N1C
Barrier: 318 ± 3 kJ/mol
Reaction energy: 45 ± 3 kJ/mol

Reactant: CNC(N)/C(CN)=C(\C)Cl
Product: CN[C@@H](N)[C@@]1([C@@H](C)Cl)CN1
Barrier: 353 ± 3 kJ/mol
Reaction energy: 29 ± 3 kJ/mol

Reactant: CCOONC.CS/C(F)=N/O
Product: CCOON(C)C(F)(NO)SC
Barrier: 225 ± 4 kJ/mol
Reaction energy: -42 ± 4 kJ/mol

Reactant: C=[N+]=[N-].CP(C)C
Product: C=NN=P(C)(C)C
Barrier: 54 ± 2 kJ/mol
Reaction energy: -84 ± 2 kJ/mol

Reactant: C=[N+]=[N-].CP(C)C
Product: CP1(C)(C)CN=N1
Barrier: 75 ± 2 kJ/mol
Reaction energy: 21 ± 2 kJ/mol

Reactant: C=[N+]=[N-].CP(C)C
Product: C=NNCP(C)C
Barrier: 234 ± 2 kJ/mol
Reaction energy: -49 ± 2 kJ/mol

Reactant: C=[N+]=[N-].CP(C)C
Product: C=NN=C.CPC
Barrier: 282 ± 9 kJ/mol
Reaction energy: 39 ± 2 kJ/mol

Reactant: C=CN(C)C.[N-]=[N+]=CCO
Product: CN(C)[C@@H]1C[C@H](CO)N=N1
Barrier: 67 ± 3 kJ/mol
Reaction energy: -156 ± 3 kJ/mol

Reactant: C=CN(C)C.[N-]=[N+]=CCO
Product: CN(C)[C@@H]1C[C@@H](CO)N=N1
Barrier: 81 ± 3 kJ/mol
Reaction energy: -153 ± 3 kJ/mol

Reactant: C=CN(C)C.[N-]=[N+]=CCO
Product: CN(C)[C@@H]1CN=N[C@H]1CO
Barrier: 84 ± 3 kJ/mol
Reaction energy: -142 ± 3 kJ/mol

Reactant: C=CN(C)C.[N-]=[N+]=CCO
Product: CN(C)[C@@H]1CN=N[C@@H]1CO
Barrier: 92 ± 3 kJ/mol
Reaction energy: -135 ± 3 kJ/mol

Reactant: C=CN(C)C.[N-]=[N+]=CCO
Product: C[N+](C)=CC[N-]/N=C/CO
Barrier: 101 ± 3 kJ/mol
Reaction energy: 99 ± 3 kJ/mol

Reactant: C=CN(C)C.[N-]=[N+]=CCO
Product: CC([N-][N+]#CCO)N(C)C
Barrier: 133 ± 3 kJ/mol
Reaction energy: 5 ± 3 kJ/mol

Reactant: CN(C)C.[N-]=[N+]=Cc1ccco1
Product: CN(C)CN/N=C\c1ccco1
Barrier: 179 ± 4 kJ/mol
Reaction energy: -89 ± 4 kJ/mol